Computed reactions, easiest found (electronic energies, gas phase; products apart, ions in contact; closed-shell steps only; from a machine-learned potential)

{
  "reactant": "C#CC(Cl)C[S-]",
  "reactions_kcal_mol": [
    {
      "product": "C#CC1CS1.[Cl-]",
      "barrier": 4.4,
      "reaction_energy": -11.0,
      "error": 0.4,
      "type": "loss of chloride"
    },
    {
      "product": "ClC1[C-]=CSC1",
      "barrier": 12.7,
      "reaction_energy": 5.1,
      "error": 0.5,
      "type": "ring closure (ring of 5)"
    },
    {
      "product": "[C-]#CC(Cl)CS",
      "barrier": 31.9,
      "reaction_energy": 21.5,
      "error": 0.4,
      "type": "[1,5] hydrogen shift"
    }
  ]
}

* * *

{
  "reactant": "CC(C)c1ccc(N(C)C)[nH]1",
  "reactions_kcal_mol": [
    {
      "product": "CC(C)c1ccc([NH+](C)C)[n-]1",
      "barrier": 47.6,
      "reaction_energy": 27.4,
      "error": 0.8,
      "type": "[1,3] hydrogen shift"
    },
    {
      "product": "CC(C)C1=NC(N(C)C)C=C1",
      "barrier": 49.2,
      "reaction_energy": 13.5,
      "error": 0.8,
      "type": "[1,5] hydrogen shift"
    }
  ]
}

* * *

{
  "reactant": "NCC(N)(Cl)NO",
  "reactions_kcal_mol": [
    {
      "product": "Cl.NC/C(N)=N\\O",
      "barrier": 9.4,
      "reaction_energy": 4.3,
      "error": 0.5,
      "type": "loss of hydrogen chloride"
    },
    {
      "product": "NCC(N)(O)NCl",
      "barrier": 36.6,
      "reaction_energy": -12.8,
      "error": 0.5
    }
  ]
}

* * *

{
  "reactant": "CC[C@@H](C)S[C@H](F)OC",
  "reactions_kcal_mol": [
    {
      "product": "C=CCC.COC(F)S",
      "barrier": 67.0,
      "reaction_energy": 24.4,
      "error": 0.7
    },
    {
      "product": "CCC(C)OC.FC=S",
      "barrier": 69.1,
      "reaction_energy": 22.5,
      "error": 0.7
    },
    {
      "product": "COC(F)SCC(C)C",
      "barrier": 89.6,
      "reaction_energy": -0.5,
      "error": 0.7
    }
  ]
}

* * *

{
  "reactant": "C=Cc1ccc(C(N)=O)[nH]1",
  "reactions_kcal_mol": [
    {
      "product": "C=Cc1ccc(C(=N)O)[nH]1",
      "barrier": 50.0,
      "reaction_energy": 14.5,
      "error": 0.7,
      "type": "[1,3] hydrogen shift"
    },
    {
      "product": "C/C=C1/C=CC(C(N)=O)=N1",
      "barrier": 58.1,
      "reaction_energy": 10.1,
      "error": 0.7,
      "type": "hydrogen shift"
    },
    {
      "product": "C=Cc1ccc[nH]1.N=C=O",
      "barrier": 72.9,
      "reaction_energy": 22.7,
      "error": 0.7,
      "type": "loss of isocyanic acid"
    }
  ]
}

* * *

{
  "reactant": "C=C(O)OC(C)CC",
  "reactions_kcal_mol": [
    {
      "product": "C/C=C/C.CC(=O)O",
      "barrier": 38.4,
      "reaction_energy": -10.0,
      "error": 0.3,
      "type": "loss of acetic acid"
    },
    {
      "product": "C=CCC.CC(=O)O",
      "barrier": 39.6,
      "reaction_energy": -7.5,
      "error": 0.3,
      "type": "loss of acetic acid"
    },
    {
      "product": "C=C=O.CCC(C)O",
      "barrier": 44.8,
      "reaction_energy": 14.6,
      "error": 0.3,
      "type": "loss of ketene"
    },
    {
      "product": "CCC(C)OC(C)=O",
      "barrier": 47.1,
      "reaction_energy": -26.7,
      "error": 0.3,
      "type": "[1,3] hydrogen shift"
    },
    {
      "product": "C#CO.CCC(C)O",
      "barrier": 87.2,
      "reaction_energy": 48.2,
      "error": 0.3
    }
  ]
}